Computed reactions, easiest found (gas phase, no zero-point energy; products apart; closed-shell steps only; from a machine-learned potential)

Reactions of CN1CC(=S)NCC1=C=O
  CN1CC(S)=NCC1=C=O   activation energy 148 ± 3 kJ/mol, ΔE = 37 ± 3 kJ/mol
  C=C1C(=O)SC(=N)CN1C   activation energy 186 ± 3 kJ/mol, ΔE = -51 ± 3 kJ/mol
  C=NC(=C=O)CNC(=C)S   activation energy 249 ± 3 kJ/mol, ΔE = 98 ± 3 kJ/mol
  C[N+]1=C(C=O)CN=C([S-])C1   activation energy 250 ± 4 kJ/mol, ΔE = 96 ± 3 kJ/mol


Reactions of C=C(N)SN(C)C#CO
  CN=C=C(O)CC(N)=S   activation energy 57 ± 3 kJ/mol, ΔE = -202 ± 3 kJ/mol
  CN(C#CO)CC(N)=S   activation energy 167 ± 9 kJ/mol, ΔE = -101 ± 3 kJ/mol
  C=C(N)S[N+](C)=C=C[O-]   activation energy 232 ± 3 kJ/mol, ΔE = -51 ± 3 kJ/mol


Reactions of COC(C#N)C(C)C
  C=O.CC(C)C=C=N   activation energy 267 ± 2 kJ/mol, ΔE = 149 ± 2 kJ/mol
  CC(C)C1[C]NCO1   activation energy 341 ± 2 kJ/mol, ΔE = 134 ± 2 kJ/mol
  [C-]#[N+]C(C)(C)COC   activation energy 379 ± 3 kJ/mol, ΔE = 78 ± 2 kJ/mol
  CO[C@@H]1[C]NC[C@H]1C   activation energy 386 ± 3 kJ/mol, ΔE = 162 ± 2 kJ/mol


Reactions of COC(=O)OC1=COC1
  C=C(C=O)OC(=O)OC   activation energy 119 ± 2 kJ/mol, ΔE = -125 ± 2 kJ/mol
  CO[C@@H]1OC2=CO[C@H]2O1   activation energy 371 ± 2 kJ/mol, ΔE = 166 ± 2 kJ/mol
  CO[C@@]1(O)OC2=CO[C@@H]21   activation energy 372 ± 2 kJ/mol, ΔE = 270 ± 2 kJ/mol
  COC(=O)O/C=C1\CO1   activation energy 416 ± 2 kJ/mol, ΔE = 23 ± 2 kJ/mol


Reactions of C=C(CO)N=C=S
  C=C1COC(S)=N1   activation energy 189 ± 2 kJ/mol, ΔE = -7 ± 2 kJ/mol
  OCC1=NC(=S)C1   activation energy 197 ± 2 kJ/mol, ΔE = 86 ± 2 kJ/mol
  C#CCO.N#CS   activation energy 247 ± 2 kJ/mol, ΔE = 195 ± 2 kJ/mol
  OC(=S)N=C1CC1   activation energy 260 ± 2 kJ/mol, ΔE = 92 ± 2 kJ/mol
  C=C=CO.N#CS   activation energy 282 ± 2 kJ/mol, ΔE = 183 ± 2 kJ/mol
  CC1(N=C=S)CO1   activation energy 291 ± 2 kJ/mol, ΔE = 39 ± 2 kJ/mol
  C=C=NC=S.C=O   activation energy 323 ± 2 kJ/mol, ΔE = 204 ± 2 kJ/mol
  C=C1COC(=S)N1   activation energy 326 ± 2 kJ/mol, ΔE = -46 ± 2 kJ/mol
  C=CN=C=S.C=O   activation energy 391 ± 2 kJ/mol, ΔE = 89 ± 2 kJ/mol


Reactions of CC/C(=C/NC)N=O
  CCC(/C=N/C)=N/O   activation energy 6 ± 2 kJ/mol, ΔE = -41 ± 2 kJ/mol
  CC/C(C=N)=N/OC   activation energy 278 ± 3 kJ/mol, ΔE = -16 ± 2 kJ/mol